Calculated reactions, lowest barriers found (electronic energies, gas phase; reactants and products apart; closed-shell steps only; machine-learned potential)

product, barrier, reaction energy (kcal/mol)

Start: C/C=N/OC#N.C1=COPC1
C/C=N/O/C=N/P1CC=CO1	39.6 ± 0.8	-40.5 ± 0.8  (addition)

* * *

Start: NC#COCO
C=O.NC=C=O	24.8 ± 0.4	-11.4 ± 0.5  (loss of formaldehyde)

* * *

Start: CO/C(C)=C(\F)C1=C(C)C1C
C=C(OC)C(F)=C1[C@H](C)[C@H]1C	43.5 ± 0.8	-12.6 ± 0.8  ([1,5] hydrogen shift)
C=C1/C(=C(/F)[C@H](C)OC)[C@@H]1C	47.5 ± 0.8	+0.9 ± 0.8  ([1,5] hydrogen shift)
COC(C)C(F)=C1C(C)=C1C	85.5 ± 0.8	+5.0 ± 0.8  ([1,5] hydrogen shift)
C.C=C1C=C1/C(F)=C(\C)OC	91.0 ± 0.8	+26.2 ± 0.8  (loss of methane)

* * *

Start: CC1=C2S[C@]2(N)[C@@H](F)OC1=O
CC1=C([O-])OC(F)C(=[NH2+])C1=S	0.7 ± 0.8	-14.9 ± 0.8  (ring opening)

* * *

Start: CCC#CF.COC(C)N=N
CC/C(=C\F)N/N=C(/C)OC	36.6 ± 0.8	-59.7 ± 0.8  (addition)

* * *

Start: C=C(N)/C=N/N.NC1=C(N)OC1
C[C@](N)(/C=N/N)[C@]1(N)COC1=N	23.5 ± 0.8	-36.9 ± 0.8  (addition)

* * *

Start: CCC=C=C=CCN
C/C=C/C#CCCN	62.2 ± 0.6	-12.0 ± 0.6  ([1,5] hydrogen shift)
CCC=C=CC1CN1	67.1 ± 0.6	+3.5 ± 0.6
CCCC1=C=CCN1	86.3 ± 0.6	+6.5 ± 0.6

* * *

Start: CO/C=C(/O)OC(C)=O
CC(=O)O.COC=C=O	22.3 ± 0.4	+17.8 ± 0.4  (loss of acetic acid)
C=C=O.COCC(=O)O	51.3 ± 0.4	+8.8 ± 0.4  (loss of ketene)
COCC(=O)OC(C)=O	55.4 ± 0.4	-17.7 ± 0.4  ([1,3] hydrogen shift)
C=C(O)O/C(O)=C\OC	78.0 ± 0.4	+26.1 ± 0.4  ([1,3] hydrogen shift)